Isomers by computed energy, kJ/mol (gas phase, no zero-point energy; best shapes found; from a machine-learned potential, ±3 kJ/mol)

| isomer | energy |
|---|---|
| NC12CCC=C1OCC2 | 0 |
| C=C=C1OCCC1(C)N | 108 |
| C=C=C(OCC)C(C)=N | 133 |
| C=C=COCCC(C)=N | 160 |
| CC#COCCC(C)=N | 181 |
| C=C(N)CCOC#CC | 200 |

| isomer | energy |
|---|---|
| COCC(C=N)CO | 0 |
| COC/C(=C/N)CO | 5 |
| COCC1(CN)CO1 | 68 |